Retro-[2+1] cycloaddition: 4 computed examples (gas phase, electronic energies; products apart; machine-learned potential, ±0.5 kcal/mol)

barrier, reaction energy in kcal/mol
O=C1S[C@H]1[C@H]1NO1 | S=CC1NO1.[C-]#[O+] | 29.7 | +2.6
C#CC1(CC)CC1=O | C#CC(=C)CC.[C-]#[O+] | 30.1 | -20.4
O=C1NC1CO | N=CCO.[C-]#[O+] | 33.5 | -17.1
CC(C)(F)/N=N\C1CO1 | C=O.[CH]/N=N/C(C)(C)F | 35.1 | +16.8